Addition: 15 computed examples (gas phase, no zero-point energy; relative to separate molecules; closed-shell steps only; machine-learned potential)

barrier, reaction energy in kcal/mol
Br.COOCc1ccc(C(F)(F)F)cc1>>COOCC1=C[C@@H](Br)[C@H](C(F)(F)F)C=C1  46 ± 1  12 ± 1
CC1=C(O)C1F.CNC1=CCC1>>CN[C@@]1([C@@]2(O)[C@H](F)[C@@H]2C)C=CC1  37 ± 1  -30 ± 1
C=C(C)C(=O)Cl.CSN=C=S>>C=C(CS/C=N\SC)C(=O)Cl  40 ± 1  -5 ± 1
C=C(N)C(=C)Cl.NSC1=NC1>>C=C(Cl)C(=N)CC1(SN)CN1  15 ± 1  -30 ± 1
COOCC(C)=O.NO>>COOCC(C)(O)NO  33 ± 1  -11 ± 1
C=CC(F)ON.CN(C)/N=C/N>>C[C@@H]([C@H](F)ON)N(C=N)N(C)C  47 ± 1  -19 ± 1
N#CC(=S)SN.N=CPN>>N=CPNC(=N)C(=S)SN  51 ± 1  -18 ± 1
C=C(O)/C=C\C.C[C@@H]1C[Si@@H]1N>>C/C(O)=C/[C@H](C)[Si@]1(N)C[C@H]1C  45 ± 1  -35 ± 1
C#[N+][O-].COOCCO>>COOCCO/C=N\O  26 ± 1  -27 ± 1
CC(=O)O.COOCC(N)=O>>COOCC(=N)OC(C)(O)O  22 ± 1  12 ± 1
C=C(O)N(F)Br.C=C=C(C)CC>>C=C(OC(=C)N(F)Br)C(C)CC  51 ± 1  -28 ± 1
CC(C)NC=O.OC1=C(F)NN1F>>CC(C)NC(O)N1C(F)=C(O)N1F  32 ± 1  1 ± 1
OCC1=COC1.c1ccccc1>>OCC1=COC1C1C=CCC=C1  78 ± 1  8 ± 1
ClC1=CCCO1.O=C1CN1>>O=C1CN1[C@@H]1CCO[C@H]1Cl  60 ± 1  -25 ± 1
C=C(C)C(=O)Cl.CSN=C=S>>C=C(CN(C=S)SC)C(=O)Cl  45 ± 2  -7 ± 1